Calculated reactions, lowest barriers found (electronic energies, gas phase; products apart; closed-shell steps only; machine-learned potential)

CC(O)(Br)CN
→ Br.CC(=O)CN: activation energy 28.3 ± 0.4 kcal/mol, energy change 14.8 ± 0.5 kcal/mol  (loss of hydrogen bromide)
→ Br.C=C(O)CN: activation energy 36.6 ± 0.4 kcal/mol, energy change 24.7 ± 0.5 kcal/mol  (loss of hydrogen bromide)
→ NCC(O)CBr: activation energy 62.1 ± 0.4 kcal/mol, energy change 8.4 ± 0.4 kcal/mol
→ C=C(Br)CN.O: activation energy 82.8 ± 0.4 kcal/mol, energy change 24.2 ± 0.4 kcal/mol  (loss of water)
C=C(N)[C@]1(C)N[C@H]1S
→ C=C(N)C(C)(N)C=S: activation energy 35.3 ± 0.6 kcal/mol, energy change -9.7 ± 0.6 kcal/mol
→ C/C(N)=C(/C)NC=S: activation energy 50.5 ± 0.6 kcal/mol, energy change -22.1 ± 0.6 kcal/mol
→ C/C(N)=C(/C)C(=N)S: activation energy 59.4 ± 2.1 kcal/mol, energy change -19.8 ± 0.6 kcal/mol
→ C=C(N)C1(C)C=N1.S: activation energy 67.8 ± 0.6 kcal/mol, energy change 30.8 ± 0.6 kcal/mol  (loss of hydrogen sulfide)
C=C=C(C)SC(F)OC(=O)F
→ C=C(C(=O)F)C(C)=S.O=CF: activation energy 34.9 ± 0.8 kcal/mol, energy change -13.1 ± 0.8 kcal/mol
→ CC#CC.O=C(F)OC(F)=S: activation energy 45.7 ± 0.8 kcal/mol, energy change 17.9 ± 0.8 kcal/mol
→ C=C=C(C)SC(=O)F.O=CF: activation energy 50.7 ± 0.8 kcal/mol, energy change 1.8 ± 0.8 kcal/mol
→ C=C1O[C@H](F)O[C@@H](F)SC1=C: activation energy 69.8 ± 0.8 kcal/mol, energy change 1.6 ± 0.8 kcal/mol
→ C=C(C(C)=S)C(F)OC(=O)F: activation energy 71.3 ± 2.1 kcal/mol, energy change -22.7 ± 0.8 kcal/mol  ([1,3] shift of a group)
CC(=N)C(=O)C(C)NC(C)=O
→ CC(=N)[C@]1(O)OC(C)=N[C@H]1C: activation energy 46.3 ± 0.8 kcal/mol, energy change 5.0 ± 0.8 kcal/mol
→ CC(=N)C(=O)C(C)/N=C(\C)O: activation energy 46.8 ± 0.8 kcal/mol, energy change 14.1 ± 0.8 kcal/mol  ([1,3] hydrogen shift)
→ C=C(O)NC(C)C(=O)C(C)=N: activation energy 68.2 ± 0.8 kcal/mol, energy change 25.5 ± 0.8 kcal/mol  ([1,3] hydrogen shift)
→ C.CC(=N)C(=O)C(C)N=C=O: activation energy 89.6 ± 0.8 kcal/mol, energy change 16.5 ± 0.8 kcal/mol  (loss of methane)
→ C.CC(=O)NC(C)C(=O)C#N: activation energy 102.3 ± 0.8 kcal/mol, energy change 13.5 ± 0.8 kcal/mol  (loss of methane)
C=C(O)OC(=N)/C(C)=N/C
→ C/N=C(\C)C(N)=O.C=C=O: activation energy 8.8 ± 0.7 kcal/mol, energy change -4.5 ± 0.7 kcal/mol  (loss of ketene)
→ C/N=C(\C)C#N.CC(=O)O: activation energy 33.3 ± 0.7 kcal/mol, energy change -14.1 ± 0.7 kcal/mol  (loss of acetic acid)
→ C/N=C(\C)C(=N)O.C=C=O: activation energy 54.4 ± 0.7 kcal/mol, energy change 10.2 ± 0.7 kcal/mol  (loss of ketene)
→ C/N=C(\C)C(=N)OC(C)=O: activation energy 57.5 ± 0.7 kcal/mol, energy change -18.0 ± 0.7 kcal/mol  ([1,3] hydrogen shift)
NOC(O)(F)COCCl
→ F.NOC(=O)COCCl: activation energy 37.6 ± 0.6 kcal/mol, energy change 4.3 ± 0.6 kcal/mol  (loss of hydrogen fluoride)
→ NO.O=C(F)COCCl: activation energy 44.8 ± 0.6 kcal/mol, energy change 10.4 ± 0.6 kcal/mol
→ Cl.NOC1(F)COCO1: activation energy 51.1 ± 0.6 kcal/mol, energy change 10.5 ± 0.6 kcal/mol  (loss of hydrogen chloride)
→ C=O.NOC(O)(F)CCl: activation energy 75.9 ± 0.7 kcal/mol, energy change 13.2 ± 0.6 kcal/mol  (loss of formaldehyde)
→ NO/C(F)=C\OCCl.O: activation energy 81.4 ± 0.6 kcal/mol, energy change 38.1 ± 0.6 kcal/mol  (loss of water)
→ COCCl.NOC(=O)F: activation energy 94.2 ± 0.6 kcal/mol, energy change 8.3 ± 0.6 kcal/mol
NC1CC=C1CC#CCl
→ C=C/C(=C/N)CC#CCl: activation energy 24.1 ± 0.6 kcal/mol, energy change -14.4 ± 0.6 kcal/mol  (ring opening)
→ C=C/C(=C\N)CC#CCl: activation energy 43.1 ± 0.6 kcal/mol, energy change -13.7 ± 0.6 kcal/mol  (ring opening)
→ N[C@H]1C=C[C@]12C/C2=C\Cl: activation energy 51.2 ± 0.6 kcal/mol, energy change -1.3 ± 0.6 kcal/mol
→ ClC#CC[C@]12CC[C@H]1N2: activation energy 80.8 ± 0.6 kcal/mol, energy change 7.9 ± 0.6 kcal/mol
→ C/C=C(\C=N)CC#CCl: activation energy 86.6 ± 0.6 kcal/mol, energy change -11.8 ± 0.6 kcal/mol
COC(C)(C)C1=COC1
→ C=C(C=O)C(C)(C)OC: activation energy 29.5 ± 0.4 kcal/mol, energy change -24.7 ± 0.4 kcal/mol  (ring opening)
→ C=O.CC(C)=C1COC1: activation energy 45.0 ± 0.5 kcal/mol, energy change 9.0 ± 0.4 kcal/mol  (loss of formaldehyde)
→ C#CC(C)(C)OC.C=O: activation energy 79.6 ± 0.4 kcal/mol, energy change 20.1 ± 0.4 kcal/mol  (retro-[2+2] cycloaddition)
N=C1C(=C=O)CCOC1N
→ N=CC(=N)C(=C=O)CCO: activation energy 60.6 ± 0.7 kcal/mol, energy change 9.4 ± 0.7 kcal/mol
→ N[C@]12N[C@H]1OCCC2=C=O: activation energy 72.2 ± 0.7 kcal/mol, energy change 22.2 ± 0.7 kcal/mol
→ N/C=C(\N)C(=C=O)CC=O: activation energy 73.7 ± 0.8 kcal/mol, energy change 8.5 ± 0.7 kcal/mol
→ N=C=C(C=O)CCOC=N: activation energy 75.2 ± 0.8 kcal/mol, energy change 12.9 ± 0.7 kcal/mol
→ C=CC(=C=O)C(=N)C(N)O: activation energy 82.0 ± 0.7 kcal/mol, energy change 8.9 ± 0.7 kcal/mol
→ N=C1[C@H]2CCO[C@@H]1NC2=O: activation energy 101.0 ± 0.8 kcal/mol, energy change -19.9 ± 0.7 kcal/mol
CC(C)(C)C#CCCF
→ C=CC#CC(C)(C)C.F: activation energy 62.2 ± 0.6 kcal/mol, energy change 11.2 ± 0.6 kcal/mol  (loss of hydrogen fluoride)
→ C#CCCF.C=C(C)C: activation energy 101.5 ± 0.7 kcal/mol, energy change 26.9 ± 0.6 kcal/mol
→ CC1(C)C/C1=C/CCF: activation energy 104.8 ± 0.7 kcal/mol, energy change 6.3 ± 0.6 kcal/mol
C[C@@]12C[C@@H](C1)NCO2
→ C=N[C@@H]1C[C@](C)(O)C1: activation energy 59.5 ± 0.6 kcal/mol, energy change 1.4 ± 0.6 kcal/mol
→ C=C1CC(NCO)C1: activation energy 70.2 ± 0.6 kcal/mol, energy change 9.4 ± 0.6 kcal/mol
→ CC1=CC(NCO)C1: activation energy 74.0 ± 0.6 kcal/mol, energy change 9.3 ± 0.6 kcal/mol
→ C=CNCOC(=C)C: activation energy 74.6 ± 2.1 kcal/mol, energy change 3.8 ± 0.6 kcal/mol
→ CC1(C)CC=NCO1: activation energy 89.5 ± 0.6 kcal/mol, energy change -17.7 ± 0.6 kcal/mol
C=C(CSC)N1CCC(C)O1
→ CSC/C(C)=N/CCC(C)=O: activation energy 39.4 ± 0.8 kcal/mol, energy change -40.9 ± 0.8 kcal/mol
→ CSCC1=NCCC(C)OC1: activation energy 54.6 ± 2.1 kcal/mol, energy change -33.9 ± 0.8 kcal/mol  ([1,3] shift of a group)
→ C=CCCN(O)C(=C)CSC: activation energy 65.5 ± 0.8 kcal/mol, energy change 14.4 ± 0.8 kcal/mol